Computed reactions, easiest found (electronic energies, gas phase; machine-learned potential)

reaction, barrier, reaction energy (eV)
CC(=O)OC[CH+]C1CO1>>CC(=O)OCC1C=[O+]C1,0.31 ± 0.02,-1.24 ± 0.02
CC(=O)OC[CH+]C1CO1>>C=[O+]/C=C/COC(C)=O,0.44 ± 0.02,-0.81 ± 0.02
CC(=O)OC[CH+]C1CO1>>CC(=O)OCCC1=[O+]C1,0.90 ± 0.02,-0.52 ± 0.02
COCC[CH+]c1ccc(F)cc1>>C/[O+]=C/CCc1ccc(F)cc1,0.94 ± 0.04,-0.26 ± 0.04
COCC[CH+]c1ccc(F)cc1>>COC[C+](C)c1ccc(F)cc1,1.82 ± 0.04,-0.15 ± 0.04